Calculated reaction path (gas phase, no zero-point energy; ±0.6 kcal/mol)

CC1=CCC(C)(N=O)C1 → C[C@@]12C=C[C@@](C)(C1)ON2

Start (Å)
C 1.101 1.983 1.645
C 0.702 0.805 0.824
C 1.261 -0.408 0.818
C 0.600 -1.336 -0.161
C -0.694 -0.580 -0.535
C -1.167 -0.827 -1.954
N -1.737 -1.232 0.347
O -2.146 -0.553 1.252
C -0.433 0.877 -0.165
H 0.271 2.310 2.272
H 1.371 2.826 1.006
H 1.949 1.751 2.285
H 2.106 -0.698 1.427
H 1.215 -1.501 -1.050
H 0.369 -2.320 0.255
H -1.360 -1.887 -2.115
H -0.405 -0.499 -2.659
H -2.086 -0.277 -2.159
H -0.141 1.449 -1.050
H -1.322 1.348 0.256

Saddle point (Å), 35 kcal/mol above the start
C 0.828 1.839 1.845
C 0.623 0.762 0.838
C 1.312 -0.397 0.721
C 0.732 -1.237 -0.299
C -0.475 -0.529 -0.803
C -0.994 -0.785 -2.187
N -1.287 -1.390 0.262
O -1.566 -0.782 1.294
C -0.382 0.885 -0.276
H -0.085 1.996 2.420
H 1.073 2.784 1.358
H 1.631 1.586 2.536
H 2.117 -0.702 1.374
H 1.260 -1.988 -0.876
H -0.238 -2.107 0.351
H -1.083 -1.856 -2.368
H -0.319 -0.368 -2.933
H -1.978 -0.336 -2.319
H -0.014 1.555 -1.057
H -1.347 1.252 0.072

Product (Å), -1 kcal/mol from the start
C 0.496 1.610 2.011
C 0.291 0.559 0.962
C 1.474 -0.250 0.490
C 1.063 -0.919 -0.598
C -0.387 -0.547 -0.822
C -1.028 -0.912 -2.133
N -1.151 -1.147 0.325
O -0.662 -0.421 1.487
C -0.391 0.911 -0.359
H -0.451 2.083 2.260
H 1.188 2.368 1.647
H 0.911 1.168 2.916
H 2.398 -0.372 1.036
H 1.587 -1.699 -1.134
H -0.782 -2.087 0.474
H -1.049 -1.995 -2.267
H -0.467 -0.480 -2.960
H -2.052 -0.547 -2.167
H 0.211 1.551 -0.998
H -1.395 1.308 -0.215

Changing bonds at start, saddle and product (Å; atoms numbered as listed): C4–H15 1.09, 1.46, 2.43; C2–O8 3.18, 2.72, 1.46; N7–H15 2.37, 1.27, 1.02